Isomers, calculated energies in kcal/mol (electronic energies, gas phase; best shapes found; ±0.7 kcal/mol)

C=C1[C@H](C)OP[C@@H]1C  0.0
CC(=O)[C@@]1(C)P[C@@H]1C  6.9
C=C(C(C)=O)C(C)P  12.4
C[C@@H](P)[C@@]1(C)CC1=O  38.9

C#CC/C(Cl)=C\CCN  0.0
C=C1CC1(Cl)/C=C\CN  5.5
NCC/C=C(/Cl)C1C=C1  19.3

O=C1C2=C1C(F)=C(O)C=C2  0.0
O=C1C=C[C@@]23C(=O)[C@H]2[C@]13F  16.8
O=C1C2=C1C(F)C(=O)C=C2  20.9
O=C1CC=C2C(=O)C2=C1F  30.9
C=CC1=C(C(F)=C=O)C1=O  36.5

CCC(/C=N/C)=N\C  0.0
CCC(/C=N\C)=N\C  8.3
CCC(=C=NC)NC  18.8

C=C1C=C[C@@H]2[C@H](N)[C@]12OC  0.0
CO[C@@]12CC1=CC=C[C@@H]2N  22.3
CO[C@@]12C[C@@]13C=CC[C@]32N  24.3
COC1=C(/C=C\C=C\N)C1  31.3
CO[C@]12C=CC=C[C@]1(N)C2  43.1

C=C/C=C(\ON=O)C(=O)CC#N  0.0
N#CCC(=O)C1=[N+]([O-])OCC=C1  3.3
C=C/C=C(/C(=O)CC#N)[N+](=O)[O-]  5.0
C=CC1O[N+]([O-])=C1C(=O)CC#N  20.4
C=CC=C=[N+]([O-])OC(=O)CC#N  38.4

COCC(=O)C1=CC(C)NC1=O  0.0
C=C/C=C(\C(N)=O)C(=O)COC  13.6
COCC(=O)C1=C(N)OCC=C1  14.0
COCC(=O)C1=CCCOC1=N  20.6

B/C(CC)=[NH+]/[O-]  0.0
B/C(CC)=N/O  0.2
CCC1=[N+](O)[BH2-]1  16.6

CCn1cncc1O  0.0
CC/N=C/NC#CO  61.8
CC/N=C/[NH+]=C=C[O-]  62.8

C=C/C=C(\C(=O)F)P(C)C  0.0
CP(C)C1(C(=O)F)C=CC1  9.7
CP(C)C1=C(F)OCC=C1  12.6
CP(C)C(=C=O)/C=C\CF  16.6
CP(C)[C@@]12C=CC[C@]1(F)O2  20.4
CP(C)C1=C(F)O[C@@H]2C[C@H]12  24.6
C=C=C/C(=C(\O)F)P(C)C  34.4